Retro-[4+2] cycloaddition: 12 computed examples (gas phase, electronic energies; products apart; closed-shell steps only; ±0.6 kcal/mol)

barrier, reaction energy in kcal/mol
CCC1NOC(C)=C=C1[SiH3]>>CC(=O)C#C[SiH3].CCC=N  16  -40
CN1CCC2=C(C2)N1C>>C=C1C/C1=N\C.C=NC  31  -1
CCC1=C=COC(O)C1>>C#CC(=C)CC.O=CO  33  -13
CCC1=C=COC(O)C1>>C=CO.CCC#CC=O  35  7
NC1=C=COCC1>>C#CC(=C)N.C=O  38  14
NC1=C=COCC1>>C=C.NC#CC=O  46  13
C[C@@H]1CC(Br)=N[C@@H](N)N1>>C=C(Br)/N=C/N.CC=N  48  28
O=C1CC12CCN=CO2>>C=C1CC1=O.C=NC=O  56  40
N[C@@]1(O)CSC=C2C[C@@H]21>>C=C(N)O.S=CC1=CC1  64  47
CC1=CNC[C@@H](F)[C@]1(C)Cl>>C/C(Cl)=C(/C)C=N.C=CF  70  39
C/C=C1\CCNN=C1C>>C=C.CC=C=C(C)N=N  84  63
C=C1NC=C(N)C(=O)C1(N)Br>>C=C=C(N)Br.N=CC(N)=C=O  96  74